Calculated barriers (gas phase, no zero-point energy; closed-shell steps only; from a machine-learned potential)

From C=C=C1CCCCCC1

| product | barrier (kcal/mol) |
|---|---|
| C=CCCCC(=C)C=C | 61.4 ± 0.4 |
| C=CCCCCC#CC | 65.6 ± 0.4 |

---

From CC1(C)COC1=S

| product | barrier (kcal/mol) |
|---|---|
| C=C(C)C.O=C=S | 42.3 ± 0.6 |
| C=O.CC(C)=C=S | 64.8 ± 0.5 |
| CC1(C)SC12CO2 | 67.7 ± 2.1 |
| C[C@@]12CO[C@]1(S)C2 | 85.1 ± 2.1 |

---

From CC1=CC(C)(Cl)C(C)(C)CC1

| product | barrier (kcal/mol) |
|---|---|
| C=C1C=C(C)CCC1(C)C.Cl | 42.8 ± 0.8 |
| C=C(C)/C=C(\C)Cl.C=C(C)C | 73.6 ± 0.8 |
| CC(C)=CC/C(C)=C\C(C)Cl | 90.1 ± 2.2 |